Loss of methane: 10 computed examples (gas phase, no zero-point energy; products apart, ions in contact; closed-shell steps only)

(reaction energy, barrier; kcal/mol)
C[BH2-]O/C(CO)=[O+]\C | C.CBOC(=O)CO | -34.5 ± 0.6 | 54.1 ± 0.6
CC(C)C/C(F)=[O+]/C(C)(C)C | C.C/C=C/C(F)=[O+]/C(C)(C)C | 14.1 ± 0.8 | 68.7 ± 0.8
CCC(F)=C=C(C)P | C.CCC(F)=C=C=P | 19.9 ± 0.6 | 79.1 ± 2.1
CC(O)(CN)/N=C/N | C.N/C=N/C(=O)CN | 2.9 ± 0.6 | 81.8 ± 0.6
CCCC/C(CC)=N/CCC | C.C=C(CCCC)/N=C\CC | 19.0 ± 0.8 | 87.2 ± 0.8
CC(O)=C=C(O)CO | C.O=C=C=C(O)CO | 4.5 ± 0.3 | 90.7 ± 0.3
CC1(O)C(=O)CCCP1S | C.O=C1CCCP(S)C1=O | 22.9 ± 0.7 | 91.8 ± 0.7
CO[C@](C)(C#CCl)[C@@H](C)O | C.COC(C)(C#CCl)C=O | 16.5 ± 0.7 | 94.8 ± 0.7
CCCPC | C.CP1CC1 | 16.4 ± 0.3 | 97.2 ± 0.4
CO[C@](C)(N)P(N)[C@H](Cl)Br | C.COC(=N)P(N)C(Cl)Br | 8.1 ± 0.7 | 99.7 ± 0.7